Computed reactions and their energies (electronic energies, gas phase; products apart; ±0.5 kcal/mol)

From CCC(=O)NCF

| product | reaction energy (kcal/mol) |
|---|---|
| CC/C(O)=N\CF | 14.2 |
| C=NC(=O)CC.F | 24.0 |
| C=N.CCC(=O)F | 23.8 |
| C/C=C(\O)NCF | 23.0 |
| CCC(=N)OCF | 17.1 |
| OC1(NCF)CC1 | 35.9 |
| CC.O=C=NCF | 20.7 |